Computed reactions, easiest found (gas phase, electronic energies; products apart; from a machine-learned potential, ±0.6 kcal/mol)

C=C(C)SC(C)(C)O

| product | reaction energy (kcal/mol) | barrier (kcal/mol) |
|---|---|---|
| CC(C)=O.CC(C)=S | 5.6 | 31.3 |
| C=C(C)S.CC(C)=O | 10.0 | 44.4 |
| C=C(C)O.CC(C)=S | 16.6 | 47.8 |